Computed reactions, easiest found (gas phase, electronic energies; reactants and products apart; closed-shell steps only; from a machine-learned potential)

{
  "reactant": "C=CC(=C)CF.O=C=C=C(N=O)N1OO1",
  "reactions_kcal_mol": [
    {
      "product": "C=C(CF)[C@@H]1C[C@@]12C(=O)ON=C2N1OO1",
      "barrier": 5.7,
      "reaction_energy": -80.5,
      "error": 2.3
    },
    {
      "product": "C=CC1(CF)CON=C(N2OO2)C1=C=O",
      "barrier": 12.7,
      "reaction_energy": -66.7,
      "error": 2.3,
      "type": "[4+2] cycloaddition"
    },
    {
      "product": "C=C[C@@]1(CF)COC#C[C@@]1(N=O)N1OO1",
      "barrier": 51.7,
      "reaction_energy": 29.8,
      "error": 2.3,
      "type": "[4+2] cycloaddition"
    }
  ]
}

{
  "reactant": "NNC(CO)OCCBr",
  "reactions_kcal_mol": [
    {
      "product": "NN/C=C\\O.OCCBr",
      "barrier": 55.5,
      "reaction_energy": 15.6,
      "error": 0.6
    },
    {
      "product": "N/N=C\\CO.OCCBr",
      "barrier": 57.9,
      "reaction_energy": 10.9,
      "error": 0.6
    },
    {
      "product": "NNCCBr.O=CCO",
      "barrier": 69.7,
      "reaction_energy": 14.3,
      "error": 0.6
    },
    {
      "product": "C=CBr.NNC(O)CO",
      "barrier": 72.2,
      "reaction_energy": 15.1,
      "error": 0.6
    },
    {
      "product": "NNC(O)COCCBr",
      "barrier": 75.8,
      "reaction_energy": 2.3,
      "error": 0.7
    },
    {
      "product": "C=C(NN)OCCBr.O",
      "barrier": 84.9,
      "reaction_energy": 8.9,
      "error": 0.6,
      "type": "loss of water"
    },
    {
      "product": "C=O.NNCOCCBr",
      "barrier": 102.2,
      "reaction_energy": 25.1,
      "error": 0.6,
      "type": "loss of formaldehyde"
    }
  ]
}